Calculated reaction energies (gas phase, electronic energies; products apart; ±0.5 kcal/mol)

From N#COC1(O)CS1
1. N=C=O.O=C1CS1; energy change -17 kcal/mol
2. N#COC(=O)CS; energy change -19 kcal/mol
3. N#CO.O=C1CS1; energy change 8 kcal/mol
4. N#CSCC(=O)O; energy change -40 kcal/mol
5. [CH2-]/[S+]=C(\O)OC#N; energy change 47 kcal/mol